Computed reactions and their energies (gas phase, electronic energies; products apart; closed-shell steps only; ±0.6 kcal/mol)

Reactant: N=C=CC(=O)N=C=CS
Product: N#CC(S)C(=N)C=C=O
Reaction energy: -24 kcal/mol

Reactant: N=C=CC(=O)N=C=CS
Product: N=C=CC(=O)/N=C\C=S
Reaction energy: -8 kcal/mol

Reactant: CCOP(C#COO)CC
Product: CC=O.CCP=C=COO
Reaction energy: +16 kcal/mol

Reactant: NC(=C=C=O)O/C=C/O
Product: NC#CC(=O)C(O)C=O
Reaction energy: 0 kcal/mol

Reactant: NC(=C=C=O)O/C=C/O
Product: NC(=C=C=O)OCC=O
Reaction energy: -10 kcal/mol

Reactant: NC(=C=C=O)O/C=C/O
Product: N=C(C=C=O)O/C=C/O
Reaction energy: -7 kcal/mol

Reactant: NC(=C=C=O)O/C=C/O
Product: N=C=C=C=O.O=CCO
Reaction energy: +10 kcal/mol

Reactant: NC(=C=C=O)O/C=C/O
Product: C#CO.NC(=O)C=C=O
Reaction energy: +13 kcal/mol

Reactant: NC(=C=C=O)O/C=C/O
Product: N=C(C#CO)O/C=C/O
Reaction energy: +26 kcal/mol

Reactant: NC(=C=C=O)O/C=C/O
Product: NC#CC=O.O=C=CO
Reaction energy: +44 kcal/mol

Reactant: NC(=C=C=O)O/C=C/O
Product: N[C@@]12C#CO[C@@H](O)[C@@H]1O2
Reaction energy: +67 kcal/mol

Reactant: C[C@@]12C[C@]1(C(Cl)=C=S)O2
Product: C=C(C(C)=O)C(Cl)=C=S
Reaction energy: -59 kcal/mol

Reactant: C[C@@]12C[C@]1(C(Cl)=C=S)O2
Product: C=C(C)C(=O)C(Cl)=C=S
Reaction energy: -54 kcal/mol

Reactant: C[C@@]12C[C@]1(C(Cl)=C=S)O2
Product: C=C1C/C(=C(\Cl)C=S)O1
Reaction energy: -44 kcal/mol